Computed activation energies (gas phase, electronic energies; relative to separate molecules; machine-learned potential)

C[CH:1]([NH2:2])[N:3](C)C#[C:4]O → C[CH:1]=[NH:2].C[N:3]=C=[CH:4]O (fragmentation): broken C1–N3, N2–H5; formed C4–H5; barrier 148 ± 2 kJ/mol

CN(C#[C:2]O)[CH:1](C)N → C[N+](/[C-]=[CH:2]/O)=[C:1](/C)N ([1,4] hydrogen shift): broken C1–H3; formed C2–H3; barrier 170 ± 2 kJ/mol

C[N:3](C#[C:4]O)[CH:2](N)[CH3:1] → C[N:3]=C=[CH:4]O.N[CH:2]=[CH2:1] (fragmentation): broken C1–H5, C2–N3; formed C4–H5; barrier 188 ± 2 kJ/mol

CC(N)N(C)C#[C:1][OH:2] → CC(N)[N+](C)=C=[CH:1][O-:2] ([1,2] hydrogen shift): broken O2–H3; formed C1–H3; barrier 226 ± 2 kJ/mol

C[CH:1]([NH2:2])[N:3](C)C#CO → C[CH:1]=[NH:2].C[NH:3]C#CO (fragmentation): broken C1–N3, N2–H4; formed N3–H4; barrier 253 ± 2 kJ/mol

* * *

CC(N[NH2:3])OF.O=[C:1](C(F)Cl)[Cl:2] → C[C@H](N[NH:3][C:1](=O)[C@H](F)Cl)OF.[ClH:2] (exchange): broken C1–Cl2, N3–H4; formed C1–N3, Cl2–H4; barrier 43 ± 4 kJ/mol

* * *

C=C1C[SiH2:1][N:2](CC)[O:3]C1Br → C=C1C[Si@@H:1]([NH:2]CC)[O:3][C@@H]1Br (rearrangement): broken Si1–H4, N2–O3; formed Si1–O3, N2–H4; barrier 170 ± 3 kJ/mol

C=C1C[SiH2][N:1]([CH2:2]C)[O:3]C1Br → C=C(C[SiH2]/[N:1]=[CH:2]/C)C(Br)[OH:3] (rearrangement): broken N1–O3, C2–H4; formed O3–H4; barrier 203 ± 3 kJ/mol

C=C1C[SiH2][N:1]([CH2:2]C)[O:3]C1Br → C=C(C[SiH2]/[N:1]=[CH:2]\C)C(Br)[OH:3] (rearrangement): broken N1–O3, C2–H4; formed O3–H4; barrier 207 ± 3 kJ/mol

C=C1C[SiH2:1][N:2]([CH2:3][CH3:4])[O:5]C1Br → C=C1C[SiH2:1][O:5]C1Br.[N:2](=[CH2:3])[CH3:4] (fragmentation): broken Si1–N2, N2–O5, C3–C4; formed Si1–O5, N2–C4; barrier 211 ± 3 kJ/mol

* * *

C/[C:1](N)=N\[OH:2].C[C:3]1=[CH:4]CB1O → C[C@:1](N)(N=[O:2])[C@:3]1(C)B(O)C[CH2:4]1 (addition): broken O2–H5; formed C1–C3, H5–C4; barrier 151 ± 3 kJ/mol

* * *

CCC(C)/C(C=[NH:1])=C(\ON)[NH2:2] → CCC(C)/C(=C/[NH2:1])C(ON)=[NH:2] ([1,5] hydrogen shift): broken N2–H3; formed N1–H3; barrier 22 ± 3 kJ/mol

* * *

C1=C(C[CH:3]([O:2]C=[CH2:1])[OH:4])C1 → C([CH3:1])=[O:2].C1=C(C[CH:3]=[O:4])C1 (loss of acetaldehyde): broken O2–C3, O4–H5; formed C1–H5; barrier 146 ± 2 kJ/mol

C=C[O:1][CH:2](CC1=CC1)[OH:3] → C1=C(C[CH:2]=[O:3])C1.C=C[OH:1] (fragmentation): broken O1–C2, O3–H4; formed O1–H4; barrier 198 ± 2 kJ/mol

O[CH:3]([O:2]C=[CH2:1])[CH2:4]C1=CC1 → C([CH3:1])=[O:2].O/[CH:3]=[CH:4]\C1=CC1 (loss of acetaldehyde): broken O2–C3, C4–H5; formed C1–H5; barrier 201 ± 2 kJ/mol

O[CH:3]([O:2]C=[CH2:1])[CH2:4]C1=CC1 → C([CH3:1])=[O:2].O/[CH:3]=[CH:4]/C1=CC1 (loss of acetaldehyde): broken O2–C3, C4–H5; formed C1–H5; barrier 203 ± 2 kJ/mol

OC(O[CH:2]=[CH2:1])[CH2:3]C1=[CH:4]C1 → O[C@H]1O[C@H:2]([CH3:1])[C@@H:4]2CC2=[CH:3]1 (rearrangement): broken C3–H5; formed C1–H5, C2–C4; barrier 220 ± 2 kJ/mol